Isomers, calculated energies in kJ/mol (electronic energies, gas phase; best shapes found)

isomer,energy
N=C(CCl)C(F)Cl,0
FC1NCC1(Cl)Cl,56 ± 2
F[C@@H](Cl)[C@]1(Cl)CN1,75 ± 2
[CH2-]/[NH+]=C(/Cl)C(F)Cl,165 ± 2
F[C-](Cl)C1(Cl)C[NH2+]1,326 ± 2

isomer,energy
C[C@@]1(NO)CCN[C@H]1N,0
CC(C=N)(CCN)NO,31 ± 3
C[C@@]1(CCN)NO[C@H]1N,67 ± 3

isomer,energy
CC1=CNCCN1C#N,0
C=CNC/C(C)=N/C#N,46 ± 3
C=CN(C#N)C(C)C=N,61 ± 3
C=N/C=C(/C)N(C)C#N,75 ± 3
C=C=CNCCNC#N,145 ± 3
C=C=CNCCN=C=N,159 ± 3

isomer,energy
C=Cc1sc(=O)ncc1Br,0
C=CC(=S)/C(Br)=C\N=C=O,57 ± 3
O=C1C[C@@H]2C(=S)[C@]2(Br)C=N1,115 ± 3
C=CC(=S)C1(Br)C=NC1=O,138 ± 3

isomer,energy
C=C(CN)CC(O)C=O,0
C=C(CN)COCC=O,67 ± 3
C=C(CN)CO/C=C/O,100 ± 3
C=C([CH-]/[O+]=C\CO)CN,260 ± 3

isomer,energy
O=CC(CO)CO,0
OC=C(CO)CO,23 ± 1
OCC1(CO)CO1,74 ± 1
COC1(CO)CO1,109 ± 1
[CH2-][O+]=C(CO)CO,271 ± 1

isomer,energy
C#CC(=O)C=C=CSC,0
C#CC(=O)CC#CSC,12 ± 3
C#C[C@@H]1O[C@H]1C#CSC,113 ± 3

isomer,energy
C=C1[C@@H](N)[Si@@H](N)[Si@H]1C,0
C[Si@H]1C[C@H]1[C@@H](N)[Si-]=[NH2+],95 ± 2
C=C(C=N)[SiH](C)[SiH-][NH3+],99 ± 2

isomer,energy
SC1=C[C@@H]2[C@H]3CNP2O[C@@H]13,0
S=C1C=CP2NCCC1O2,4 ± 3
SC1=C=CP2NCCC1O2,190 ± 3
O=CCCN/P=C/C#CS,245 ± 3
OC1CC/N=P\C=C=C1S,255 ± 3

isomer,energy
ClC/C=C\c1nccs1,0
ClCC=C=C1N=CCS1,144 ± 3
SC/C=N\C#C/C=C/Cl,241 ± 3
ClCC=C=C1N[C]CS1,279 ± 3
S=CCN=C=C=CCCl,280 ± 3
Cl/C=C\C1=C2SCCN12,353 ± 3
ClCC=C=C1[N-]CC=[S+]1,362 ± 9
ClC/C=C1\C2=NC1CS2,452 ± 9